Calculated relative energies of isomers, kcal/mol (gas phase, no zero-point energy; best shapes found; from a machine-learned potential, ±0.6 kcal/mol)

| isomer | energy |
|---|---|
| CN/N=C(\C=N)ON | 0.0 |
| C/N=N/C(=C\N)ON | 4.0 |
| CN1N=C(ON)C1N | 9.9 |